Computed activation energies (electronic energies, gas phase; relative to separate molecules; closed-shell steps only; from a machine-learned potential)

reaction, barrier (kcal/mol)
C=C(C)C1CCC(=O)C1 >> C=C1CCC=C(C)CO1  56.8 ± 0.4
C=C(C)C1CCC(=O)C1 >> C=C(C)C1C=C(O)CC1  75.7 ± 0.4
C=C(C)C1CCC(=O)C1 >> C=C(C)C1CC=C(O)C1  76.8 ± 0.4
C=C(C)C1CCC(=O)C1 >> C=C(C)/C=C/CC(=C)O  84.1 ± 2.0
C=C(C)C1CCC(=O)C1 >> C=C(C)C(C=C=O)CC  89.2 ± 0.4
C=C(C)C1CCC(=O)C1 >> C=CC(CC=O)C(=C)C  90.5 ± 0.5
CCC(C)(Br)C(C)=S >> Br.C/C=C(/C)C(C)=S  44.0 ± 0.6
CCC(C)(Br)C(C)=S >> Br.C=C(CC)C(C)=S  45.0 ± 0.6
CCC(C)(Br)C(C)=S >> C/C(S)=C(/C)Br.C=C  51.1 ± 0.6
CCC(C)(Br)C(C)=S >> C=C(S)C(C)(Br)CC  58.4 ± 0.6
CCC(C)(Br)C(C)=S >> CC(=S)C(C)(C)CBr  64.2 ± 0.6
COC#CNN.SN1CCOC1 >> CO[C][C@@H](NN)[C@@H]1CN(S)CO1  45.0 ± 2.2
C#CN(O)[SiH2]OC >> CO[SiH2]C=C=NO  39.6 ± 0.5
C#CN(O)[SiH2]OC >> CO[SiH2]N=C=CO  43.4 ± 2.1
C#CN(O)[SiH2]OC >> C=C=[N+]([O-])[SiH2]OC  54.7 ± 0.5